Calculated start, saddle point and product (electronic energies, gas phase; from a machine-learned potential, ±3 kJ/mol)

C=C1OC(NS)CC1=N → C=C1OC(N[S-])CC1=[NH2+] ([1,6] hydrogen shift)

17
reactant, positions in Å
C 0.174 2.330 0.914
C 0.059 1.217 0.195
O 1.112 0.635 -0.462
C 0.737 -0.648 -1.010
N 1.333 -1.743 -0.295
S 0.894 -1.933 1.335
C -0.788 -0.681 -0.993
C -1.169 0.431 -0.047
N -2.290 0.714 0.479
H -0.713 2.726 1.380
H 1.122 2.830 1.033
H 1.153 -0.670 -2.015
H 2.336 -1.754 -0.409
H 1.306 -0.756 1.847
H -1.170 -1.644 -0.668
H -1.177 -0.462 -1.986
H -3.001 0.046 0.189

17
transition state, 173 kJ/mol above the reactant
C 0.344 2.448 0.426
C 0.195 1.252 -0.146
O 1.065 0.741 -1.097
C 0.760 -0.671 -1.099
N 1.163 -1.148 0.222
S 0.415 -2.138 1.334
C -0.750 -0.698 -1.135
C -0.856 0.266 0.029
N -1.429 -0.034 1.198
H -0.412 2.798 1.109
H 1.201 3.067 0.207
H 1.327 -1.098 -1.925
H 2.050 -0.763 0.512
H -0.684 -0.687 1.782
H -1.171 -1.670 -0.899
H -1.127 -0.315 -2.081
H -2.173 -0.709 1.052

17
product, +114 kJ/mol relative to the reactant
C 0.713 2.272 0.671
C 0.343 1.112 0.068
O 1.190 0.510 -0.861
C 0.702 -0.795 -1.097
N 1.389 -1.676 -0.153
S 1.096 -3.274 -0.025
C -0.791 -0.772 -0.797
C -0.831 0.356 0.173
N -1.956 0.713 0.876
H 0.037 2.774 1.345
H 1.677 2.712 0.476
H 0.955 -1.069 -2.119
H 2.233 -1.282 0.237
H -1.816 1.405 1.594
H -1.105 -1.736 -0.394
H -1.385 -0.560 -1.692
H -2.534 -0.050 1.186

Changing bonds at start, saddle and product (Å; atoms numbered as listed): S6–H14 1.35, 1.87, 5.74; N9–H14 4.12, 1.15, 1.01


COC(C)([O-])OCSC → COC(C)=O.CSC[O-] (dissociation)

20
reactant, positions in Å
C 1.325 -2.085 -1.065
C 0.620 -0.727 -1.141
O 1.142 0.160 -1.863
O 0.539 -0.345 0.366
C 0.202 0.986 0.480
S 0.339 1.430 2.243
C -0.085 3.171 2.050
H 2.375 -1.894 -0.860
H 0.924 -2.736 -0.289
H 1.231 -2.571 -2.036
H -0.832 1.187 0.168
H 0.873 1.625 -0.101
H -1.057 3.277 1.568
H 0.666 3.690 1.456
H -0.132 3.622 3.040
C -1.517 -1.868 -0.750
O -0.802 -0.926 -1.503
H -1.282 -2.901 -1.041
H -2.580 -1.700 -0.940
H -1.328 -1.759 0.321

20
transition state, 7 kJ/mol above the reactant
C 1.315 -2.082 -1.154
C 0.585 -0.772 -1.372
O 1.117 0.157 -1.966
O 0.521 -0.394 0.507
C 0.212 0.909 0.613
S 0.345 1.451 2.385
C -0.095 3.181 2.129
H 2.350 -1.841 -0.933
H 0.903 -2.661 -0.334
H 1.267 -2.663 -2.079
H -0.827 1.158 0.322
H 0.885 1.573 0.044
H -1.062 3.260 1.630
H 0.656 3.689 1.525
H -0.161 3.671 3.100
C -1.499 -1.845 -0.823
O -0.798 -0.906 -1.607
H -1.274 -2.876 -1.119
H -2.559 -1.662 -0.994
H -1.260 -1.706 0.232

20
product, -28 kJ/mol relative to the reactant
C 1.559 -1.020 -1.846
C 0.780 -1.149 -3.119
O 1.232 -0.929 -4.218
O -0.227 0.573 0.086
C -0.253 1.345 1.123
S -0.308 0.371 2.861
C -0.395 1.847 3.894
H 2.560 -0.682 -2.097
H 1.073 -0.332 -1.141
H 1.619 -1.990 -1.349
H -1.153 1.983 1.257
H 0.647 1.970 1.312
H -1.335 2.379 3.742
H 0.428 2.527 3.656
H -0.318 1.567 4.942
C -1.075 -1.765 -1.726
O -0.501 -1.556 -3.027
H -0.606 -2.620 -1.239
H -2.120 -1.996 -1.916
H -0.984 -0.883 -1.090

Bond lengths, start to saddle to product (Å; atoms in order): C2–O4 1.56, 1.92, 3.77